Computed reactant, transition state and product (electronic energies, gas phase; from a machine-learned potential, ±1.1 kJ/mol)

CO.[C-]#CC=O → C#CC=O.[CH2-]O

Start (Å)
C -0.540 0.418 0.573
C -1.147 0.074 1.605
C -1.981 -0.352 2.668
O -1.721 -0.352 3.867
H 0.328 0.956 -0.980
H -2.976 -0.721 2.349
C 1.612 -0.053 -2.001
O 0.822 1.091 -1.834
H 2.550 -0.001 -1.433
H 1.086 -0.959 -1.681
H 1.866 -0.157 -3.058

Saddle point (Å), 322 kJ/mol above the start
C -0.300 0.187 0.664
C -1.407 0.077 1.210
C -2.735 0.052 1.712
O -3.135 -0.526 2.716
H 1.178 0.335 0.038
H -3.462 0.630 1.111
C 2.075 -0.421 -1.813
O 2.136 0.469 -0.400
H 1.009 -0.626 -1.916
H 2.392 0.308 -2.557
H 2.608 -0.500 -0.565

Product (Å), 235 kJ/mol from the start
C -0.248 0.052 0.639
C -1.365 0.137 1.110
C -2.722 0.325 1.521
O -3.251 -0.208 2.479
H 0.787 -0.024 0.270
H -3.299 1.017 0.889
C 2.053 -0.398 -1.866
O 2.361 -0.018 -0.431
H 1.061 -0.889 -1.827
H 1.879 0.570 -2.362
H 3.101 -0.579 -0.226

Bond lengths, start to saddle to product (Å; atoms in order): H5–O8 1.00, 1.06, 1.72; C7–H11 1.09, 1.36, 1.95; C1–H5 1.86, 1.61, 1.10; O8–H11 2.04, 1.09, 0.95